Isomers, calculated energies in eV (gas phase, no zero-point energy; best shapes found; ±0.03 eV)

CC(=S)/C=C(\F)CC=C=O < CC(=S)C/C(F)=C\C=C=O < CC(=S)/C=C(\F)C1C=C1O
0.00, 0.02, 1.65